Calculated reactions, lowest barriers found (gas phase, no zero-point energy; products apart; closed-shell steps only)

CC1SC1=C=CS
  CC(S)C#CC=S   Ea = 29.7 ± 0.5 kcal/mol   ΔE -3.3 ± 0.5 kcal/mol
  C/C=C1/S/C1=C/S   Ea = 38.8 ± 2.1 kcal/mol   ΔE -5.4 ± 0.5 kcal/mol  ([1,3] shift of a group)
  CC1S/C1=C\C=S   Ea = 42.8 ± 0.5 kcal/mol   ΔE -19.6 ± 0.5 kcal/mol  ([1,3] hydrogen shift)
  C/C=[S+]\[C-]=C=CS   Ea = 43.5 ± 2.1 kcal/mol   ΔE 33.2 ± 0.5 kcal/mol  (ring opening)
  CC(S)=C=C=CS   Ea = 44.9 ± 2.1 kcal/mol   ΔE 0.5 ± 0.5 kcal/mol
  C[C@@H]1C#C[C@H](S)S1   Ea = 51.6 ± 0.5 kcal/mol   ΔE 38.5 ± 0.5 kcal/mol  ([1,3] shift of a group)
C=C=C1N[SiH2]C=C1N
  C=CC1=[NH+][SiH2]C=C1[NH-]   Ea = 41.5 ± 0.6 kcal/mol   ΔE 15.8 ± 0.6 kcal/mol  ([1,4] hydrogen shift)
  CC#CN[SiH2]C=C=N   Ea = 61.8 ± 0.6 kcal/mol   ΔE 25.0 ± 0.6 kcal/mol
  C=C=C1[N-][SiH2]CC1=[NH2+]   Ea = 70.8 ± 0.6 kcal/mol   ΔE 40.6 ± 0.6 kcal/mol  (hydrogen shift)
  C#CC1=C(N)C[SiH2]N1   Ea = 80.4 ± 0.7 kcal/mol   ΔE 7.6 ± 0.6 kcal/mol  ([1,5] hydrogen shift)
  C=C1C2=C(N)C1[SiH2]N2   Ea = 85.7 ± 0.7 kcal/mol   ΔE 70.5 ± 0.6 kcal/mol  (ring closure (ring of 4))
CC(=O)/C(CCl)=C(\C)S
  C=C(C(C)=O)C(C)=S.Cl   Ea = 23.7 ± 0.7 kcal/mol   ΔE 15.6 ± 0.6 kcal/mol  (loss of hydrogen chloride)
  C=C(S)/C(CCl)=C(/C)O   Ea = 28.4 ± 0.6 kcal/mol   ΔE 9.7 ± 0.6 kcal/mol  ([1,5] hydrogen shift)
  C=C(S)C(=C)C(C)=O.Cl   Ea = 45.9 ± 0.6 kcal/mol   ΔE 19.5 ± 0.6 kcal/mol  (loss of hydrogen chloride)
  CC(=O)C(CCl)C(C)=S   Ea = 51.9 ± 0.6 kcal/mol   ΔE -0.8 ± 0.6 kcal/mol  ([1,3] hydrogen shift)
  C=C(O)/C(CCl)=C(\C)S   Ea = 66.0 ± 0.7 kcal/mol   ΔE 11.3 ± 0.6 kcal/mol  ([1,3] hydrogen shift)
CC(N)=C=C(C)OCP
  CC(=N)/C=C(\C)OCP   Ea = 48.4 ± 0.6 kcal/mol   ΔE -17.3 ± 0.6 kcal/mol  ([1,3] hydrogen shift)
  CC(=N)/C=C(/C)OCP   Ea = 54.2 ± 0.6 kcal/mol   ΔE -14.8 ± 0.6 kcal/mol  ([1,3] hydrogen shift)
  C=P.CC(N)=C=C(C)O   Ea = 54.4 ± 0.6 kcal/mol   ΔE 14.6 ± 0.6 kcal/mol
  C=C(N)C#CC.OCP   Ea = 62.2 ± 0.6 kcal/mol   ΔE 18.8 ± 0.6 kcal/mol
CC(C)(C)/[O+]=C(\F)CCl
  CC(C)C/[O+]=C(\F)CCl   Ea = 22.5 ± 0.6 kcal/mol   ΔE 8.6 ± 0.6 kcal/mol
  CC(C)=[O+]C(C)(F)CCl   Ea = 55.8 ± 0.6 kcal/mol   ΔE -6.8 ± 0.6 kcal/mol  ([1,3] shift of a group)
  CC(C)(C)[OH+]/C(F)=C/Cl   Ea = 74.3 ± 0.7 kcal/mol   ΔE 27.1 ± 0.6 kcal/mol  ([1,3] hydrogen shift)
CC/C=N/C(C)CCl
  C=C(C)/N=C/CC.Cl   Ea = 61.4 ± 0.6 kcal/mol   ΔE 15.8 ± 0.6 kcal/mol  (loss of hydrogen chloride)
  CC/C=N/C(Cl)CC   Ea = 69.2 ± 0.6 kcal/mol   ΔE -1.2 ± 0.6 kcal/mol
  C/C=C/NC(C)CCl   Ea = 71.5 ± 0.6 kcal/mol   ΔE 4.6 ± 0.6 kcal/mol  ([1,3] hydrogen shift)